Calculated start, saddle point and product (gas phase, electronic energies; from a machine-learned potential, ±0.06 eV)

FCCOC1CO1 → O=CCOCCF

14
reactant, positions in Å
F 2.45 -0.89 -1.12
C 1.11 -0.89 -1.47
C 0.26 -1.19 -0.27
O 0.33 -0.17 0.73
C -0.49 0.89 0.46
C -1.16 1.52 1.58
O -1.88 0.69 0.64
H 0.89 0.09 -1.90
H 0.96 -1.66 -2.23
H -0.78 -1.34 -0.58
H 0.62 -2.10 0.21
H -0.24 1.46 -0.44
H -1.02 1.09 2.55
H -1.42 2.57 1.54

14
transition state, 2.32 eV above the reactant
F 2.62 -0.28 -0.55
C 1.48 -0.38 -1.31
C 0.46 -1.22 -0.60
O 0.00 -0.55 0.61
C -0.93 0.34 0.48
C -1.42 1.17 1.56
O -2.73 1.27 1.59
H 1.11 0.63 -1.50
H 1.74 -0.86 -2.26
H -0.40 -1.41 -1.24
H 0.89 -2.15 -0.26
H -1.45 0.42 -0.48
H -0.88 1.01 2.51
H -0.85 2.09 1.13

14
product, -0.67 eV relative to the reactant
F 2.59 0.08 -0.35
C 1.52 -0.17 -1.18
C 0.53 -1.08 -0.51
O -0.06 -0.52 0.65
C -1.00 0.49 0.38
C -1.65 0.88 1.69
O -2.54 1.68 1.75
H 1.09 0.79 -1.46
H 1.90 -0.65 -2.09
H -0.24 -1.35 -1.24
H 1.04 -1.98 -0.18
H -1.78 0.14 -0.31
H -1.24 0.37 2.58
H -0.54 1.39 -0.05

Changing bonds at start, saddle and product (Å; atoms numbered as listed): C5–O7 1.42, 2.31, 2.38; C6–H14 1.08, 1.17, 2.12; C5–H14 2.21, 1.88, 1.09


F[C@H]1N=CC[C@]2(CONS2)S1 → N=[S+][C@]1(C[O-])CC=N[C@H](F)S1 (ring opening)

18
reactant, positions in Å
F 2.43 0.92 -1.72
C 1.87 1.53 -0.60
N 0.64 2.16 -1.01
C -0.32 1.36 -1.29
C -0.26 -0.13 -1.13
C 0.17 -0.50 0.30
C -0.94 -0.19 1.32
O -1.85 -1.26 1.25
N -1.04 -2.39 1.59
S 0.36 -2.30 0.46
S 1.72 0.35 0.76
H 2.58 2.27 -0.26
H -1.24 1.82 -1.64
H 0.44 -0.56 -1.84
H -1.24 -0.57 -1.30
H -0.51 -0.12 2.32
H -1.47 0.72 1.07
H -1.61 -3.16 1.23

18
transition state, 1.36 eV above the reactant
F 2.40 0.77 -1.57
C 1.79 1.47 -0.55
N 0.62 2.13 -1.08
C -0.34 1.37 -1.41
C -0.36 -0.12 -1.20
C -0.04 -0.47 0.26
C -1.20 -0.08 1.20
O -2.37 -0.73 0.95
N -0.28 -2.60 1.79
S 0.22 -2.27 0.30
S 1.45 0.39 0.86
H 2.50 2.20 -0.19
H -1.22 1.84 -1.84
H 0.37 -0.59 -1.86
H -1.35 -0.53 -1.42
H -0.92 -0.23 2.25
H -1.38 1.00 1.09
H -0.17 -3.61 1.91

18
product, +1.25 eV relative to the reactant
F 2.38 0.78 -1.52
C 1.72 1.44 -0.50
N 0.56 2.11 -1.04
C -0.38 1.35 -1.43
C -0.39 -0.15 -1.25
C -0.13 -0.48 0.22
C -1.34 -0.10 1.10
O -2.50 -0.58 0.61
N 0.36 -2.37 1.91
S 0.02 -2.28 0.35
S 1.37 0.32 0.87
H 2.41 2.18 -0.10
H -1.25 1.82 -1.87
H 0.39 -0.60 -1.87
H -1.35 -0.56 -1.53
H -1.17 -0.55 2.10
H -1.39 0.99 1.27
H 0.42 -3.36 2.15

Changing bonds at start, saddle and product (Å; atoms numbered as listed): O8–N9 1.44, 2.93, 3.61